Computed reactions and their energies (electronic energies, gas phase; products apart; closed-shell steps only; from a machine-learned potential, ±0.03 eV)

CO[C@]1(C)CO[C@]1(C)[C@H:1]([CH3:2])[Br:3] → CO[C@]1(C)CO[C@]1(C)[CH:1]=[CH2:2].[BrH:3] (loss of hydrogen bromide): broken C1–Br3, C2–H4; formed Br3–H4; energy change 0.98 eV

CO[C@:1]1(C)[CH2:2][O:3][C@:4]1(C)[C@H](C)Br → CO/[C:1](C)=[C:4](/C)C(C)Br.[CH2:2]=[O:3] (retro-[2+2] cycloaddition): broken C1–C2, O3–C4; energy change 0.58 eV

CO[C@:1]1(C)[CH2:2][O:3][C@:4]1(C)[C@H](C)Br → CC(Br)[C:4](C)=[O:3].CO[C:1](C)=[CH2:2] (retro-[2+2] cycloaddition): broken C1–C4, C2–O3; energy change -0.09 eV